Easiest reactions found, calculated (electronic energies, gas phase; relative to the pair in contact; closed-shell steps only; ±0.8 kcal/mol)

# CC#N.[N-]=C=NCC(F)(F)F
  C=C([NH-])N=C=NCC(F)(F)F   ΔE = 38.4 kcal/mol; barrier 94.7 kcal/mol